Computed activation energies (gas phase, electronic energies; relative to separate molecules; closed-shell steps only; from a machine-learned potential)

reaction, barrier (kJ/mol)
C=C=NCF.CP(S)CC=S>>C=C(/N=C/F)C(S)CP(C)S  110 ± 3
C=C=NCF.CP(S)CC=S>>C=C(NCF)S/C=C/P(C)S  118 ± 3
C=C=NCF.CP(S)CC=S>>C=C(/N=C\F)C(S)CP(C)S  129 ± 3
C[Si@@H]1O[C@@H](CN)CC(O)=C1O>>C[SiH](O)/C(O)=C(O)\C=C\CN  297 ± 3
C[Si@@H]1O[C@@H](CN)CC(O)=C1O>>C[SiH](O)/C(O)=C(/O)C/C=C/N  304 ± 3
C[Si@@H]1O[C@@H](CN)CC(O)=C1O>>C[Si](=O)/C(O)=C(/O)CCCN  361 ± 3
C[Si@@H]1O[C@@H](CN)CC(O)=C1O>>C[C@H](CN)O[Si@@H](C)C(O)=C=O  385 ± 3
C[Si@@H]1O[C@@H](CN)CC(O)=C1O>>C=N.C[SiH]1OCCC(O)=C1O  459 ± 3
C=NN/C(C)=N/N=N>>C=NNC(C)=N.N#N  134 ± 2
C=NN/C(C)=N/N=N>>C=NNC(=C)/N=N\N  253 ± 2
CC1(CN)CCCCS1>>CC(CN)CCCC=S  314 ± 9
CC1(CN)CCCCS1>>C/C(=C\CCCS)CN  329 ± 9
CC1(CN)CCCCS1>>C=CCCC(C)(S)CN  334 ± 9
CC1(CN)CCCCS1>>C=C(CN)CCCCS  337 ± 3
CC1(CN)CCCCS1>>C=N.CC1CCCCS1  447 ± 3
CN(P)/N=C/Cl.ClC1C=COC1>>CN(/N=C/Cl)P[C@@H]1COC[C@H]1Cl  134 ± 4
CC(N)=O.N#CSNCl>>CC(=N)OC(=N)SNCl  119 ± 3
CC(N)=O.N#CSNCl>>CC(=O)N(Cl)SC#N.N  125 ± 3
CC(N)=O.N#CSNCl>>C=C(N)OC(=N)SNCl  177 ± 3
C=NC(=C)C(O)=C=O>>O=C=C(O)C1=NCC1  151 ± 2
C=NC(=C)C(O)=C=O>>C=[NH+]C(=C)C([O-])=C=O  153 ± 9
C=NC(=C)C(O)=C=O>>C=[N+]1C(=O)C([O-])=C1C  161 ± 2
C=NC(=C)C(O)=C=O>>C=C1C(=O)C(=O)N1C  193 ± 2
C=NC(=C)C(O)=C=O>>C=C=NCOC#CO  275 ± 2
CC(N)/N=C(/S)CN>>CC(N)NC(=S)CN  115 ± 2
CC(N)/N=C(/S)CN>>CC([NH3+])[N-]/C(S)=C\N  191 ± 2
CC(N)/N=C(/S)CN>>CC=N.N=C(S)CN  250 ± 2
CC(N)/N=C(/S)CN>>C.N/C=C(S)/N=C/N  281 ± 2
CC(N)/N=C(/S)CN>>C[C@@H](N)N[C@]1(S)CN1  301 ± 2
CC(N)/N=C(/S)CN>>CC=[NH2+].N#CCN.[SH-]  325 ± 9
[SiH3]CN1Cn2[nH]nc1[nH]s2>>[NH-]/N=C1/N[S+]=NCN1C[SiH3]  15 ± 3
[SiH3]CN1Cn2[nH]nc1[nH]s2>>N=NC(=N)N(C[SiH3])CN=S  51 ± 3
[SiH3]CN1Cn2[nH]nc1[nH]s2>>C1[SiH2]N2NN3CN1C2NS3  137 ± 3
CC[C@@H]1N[C@H](N)N1C>>CC/C=N\C.N=CN  194 ± 3
CC[C@@H]1N[C@H](N)N1C>>C/N=C\N.CCC=N  215 ± 2
CC[C@@H]1N[C@H](N)N1C>>CCC(NC)NC=N  235 ± 2
CC[C@@H]1N[C@H](N)N1C>>CCC(N)N(C)C=N  245 ± 2
C=C(NNC)C(C)(Cl)ON>>C=C(NNC)C(=C)ON.Cl  157 ± 3
C=C(NNC)C(C)(Cl)ON>>C=N.CC(=N)C(C)(Cl)ON  181 ± 3
C=C(NNC)C(C)(Cl)ON>>CNN/C(C)=C(/C)Cl.N=O  194 ± 3
C=C(NNC)C(C)(Cl)ON>>CNN[C@@]1(C)NO[C@]1(C)Cl  227 ± 9
C=C(NNC)C(C)(Cl)ON>>CN/N=C(/C)C(C)(Cl)ON  254 ± 3
C=C(NNC)C(C)(Cl)ON>>C=C(N)C(C)(Cl)ON.C=N  257 ± 9
C=CC(Cl)N=C.OCN=C1CC1>>C=CC(Cl)NCOCN=C1CC1  173 ± 4
C=CC(Cl)N=C.OCN=C1CC1>>C=NC(Cl)CCN(CO)C1=CC1  216 ± 4